Lowest calculated barriers found (gas phase, no zero-point energy; reactants and products apart; closed-shell steps only; machine-learned potential)

# C[C@@]1([C@H](S)Cl)OCCC1=O
- CC1(C=S)OCCC1=O.Cl: barrier 42.7 ± 0.7 kcal/mol   ΔE 16.8 ± 0.7 kcal/mol
- CC1OCCC1=O.S=CCl: barrier 96.6 ± 0.7 kcal/mol   ΔE 24.2 ± 0.7 kcal/mol

# C=C(C#N)C(C)(C)C=O
- CC(C)=C(C)C#N.[C-]#[O+]: barrier 43.8 ± 0.6 kcal/mol   ΔE -5.5 ± 0.6 kcal/mol
- CC1=C(C#N)COC1C: barrier 69.3 ± 0.7 kcal/mol   ΔE -5.2 ± 0.6 kcal/mol
- C#CC#N.CC(C)=CO: barrier 70.6 ± 0.6 kcal/mol   ΔE 47.6 ± 0.6 kcal/mol
- C=C(C)C=O.C=C=C=N: barrier 72.8 ± 0.7 kcal/mol   ΔE 60.9 ± 0.6 kcal/mol
- C[C@@]1(C#N)C[C@@]1(C)C=O: barrier 78.8 ± 2.1 kcal/mol   ΔE 2.6 ± 0.6 kcal/mol
- C=C1[C]NC(=O)C1(C)C: barrier 78.9 ± 0.7 kcal/mol   ΔE 19.2 ± 0.6 kcal/mol
- C=C=C=N.CC(C)=C=O: barrier 96.6 ± 0.6 kcal/mol   ΔE 65.2 ± 0.6 kcal/mol

# C/C=C1/N=CS1.CCOSC#N
- CCOSC1=N[C@@H](C)C2=N[C@H]1S2: barrier 30.9 ± 0.9 kcal/mol   ΔE 16.9 ± 0.8 kcal/mol
- CCOSC1=N[C@@H]2N=C(S2)[C@H]1C: barrier 40.9 ± 0.8 kcal/mol   ΔE 20.0 ± 0.8 kcal/mol

# CC(C=S)/N=C(/F)SO
- CC(=C/S)/N=C(/F)SO: barrier 43.3 ± 0.7 kcal/mol   ΔE -1.7 ± 0.6 kcal/mol

# N[C@@H]1C[C@H]2OC(=O)N12
- N=CCC1NC(=O)O1: barrier 29.4 ± 0.6 kcal/mol   ΔE -14.4 ± 0.6 kcal/mol
- NC1CC=N1.O=C=O: barrier 31.2 ± 0.6 kcal/mol   ΔE -12.8 ± 0.6 kcal/mol
- NC(CC=O)N=C=O: barrier 36.6 ± 0.6 kcal/mol   ΔE -20.3 ± 0.6 kcal/mol

# CCO[C@@H]1CN(C)[Si@@H]1N
- C/N=[SiH]/N.C=COCC: barrier 56.3 ± 0.6 kcal/mol   ΔE 38.5 ± 0.6 kcal/mol

# N=C1C=C1Cl.NNC(O)CF
- NN[C@@H](CF)O[C@H]1C(N)=C1Cl: barrier 27.6 ± 0.8 kcal/mol   ΔE -15.7 ± 0.8 kcal/mol

# C=C(O)PCO.C[SiH]1CS1
- C[Si@@H]1SCC[C@@]1(O)PCO: barrier 48.5 ± 0.7 kcal/mol   ΔE -39.5 ± 0.7 kcal/mol

# C1=COC2=C(C=1)NCC2
- C#C/C=C1/NCCC1=O: barrier 5.7 ± 0.6 kcal/mol   ΔE -27.3 ± 0.6 kcal/mol
- C1=COC2CCN=C2C=1: barrier 98.0 ± 2.1 kcal/mol   ΔE 2.1 ± 0.6 kcal/mol
- C1=C=C2NCCC2OC=1: barrier 101.1 ± 0.7 kcal/mol   ΔE 31.4 ± 0.6 kcal/mol

# CO[SiH](N)N=O
- CO/[Si](N)=[NH+]/[O-]: barrier 40.1 ± 2.0 kcal/mol   ΔE 9.1 ± 2.0 kcal/mol
- CO[Si](=N)N=O.[H][H]: barrier 76.8 ± 2.0 kcal/mol   ΔE 59.6 ± 2.0 kcal/mol
- C.N[Si](=O)N=O: barrier 81.3 ± 2.0 kcal/mol   ΔE 15.2 ± 2.0 kcal/mol

# CC=C=CN=N.N/C=C\OO
- C/C=C1/C=NN[C@@H](N)[C@H]1OO: barrier 23.2 ± 0.8 kcal/mol   ΔE -62.4 ± 0.8 kcal/mol

# FC1=N[SiH2]CCO1
- N#COCC[SiH2]F: barrier 58.8 ± 0.5 kcal/mol   ΔE -5.8 ± 0.5 kcal/mol
- C=C.O=C(F)N=[SiH2]: barrier 66.0 ± 0.5 kcal/mol   ΔE 46.6 ± 0.5 kcal/mol
- C=C[SiH2]NC(=O)F: barrier 71.1 ± 0.5 kcal/mol   ΔE -10.2 ± 0.5 kcal/mol
- O=CC[SiH2]/N=C/F: barrier 92.0 ± 0.5 kcal/mol   ΔE 10.9 ± 0.5 kcal/mol